Computed barriers for different R in [R]CC(=O)ON=CN (gas phase, electronic energies; products apart; lowest routes found; machine-learned potential, ±0.7 kcal/mol)

R = oxiranyl: N/C=N/OC(=O)CC1CO1 → N#CN.O=C(O)CC1CO1

barrier, reaction energy (kcal/mol)
R = trifluoromethoxy, 40.8, -26.6
R = H, 40.8, -27.1
R = 2-furyl, 40.8, -26.8
R = ethyl, 41.4, -26.9
R = oxiranyl, 41.5, -26.7
R = acetyl, 41.6, -26.6